Calculated reactions (gas phase, electronic energies; from a machine-learned potential)

From CO/C(Br)=C(/C)CSC
→ C=C(C)C(Br)OC.C=S: Ea = 45 ± 1 kcal/mol
→ CSCC(C)(C)C(=O)Br: Ea = 55 ± 2 kcal/mol  ([1,3] shift of a group)

* * *

From C/C=C(O)\C=C(\C)O
→ CC/C(O)=C\C(C)=O: Ea = 23 ± 1 kcal/mol  ([1,5] hydrogen shift)
→ CC=C=CC(C)=O.O: Ea = 42 ± 1 kcal/mol  (loss of water)
→ C=C/C(O)=C\C(C)O: Ea = 50 ± 1 kcal/mol  ([1,5] hydrogen shift)
→ CCC(=O)/C=C(/C)O: Ea = 50 ± 1 kcal/mol  ([1,3] hydrogen shift)
→ C[C@@H]1C(O)=C[C@@]1(C)O: Ea = 56 ± 1 kcal/mol  (ring closure (ring of 4))
→ C=C(O)/C=C(\O)CC: Ea = 86 ± 1 kcal/mol  ([1,5] hydrogen shift)

* * *

From C=C([C@@H](O)CC)N(N)[C@H](N)F
→ CCC(O)/C(C)=N/N.N=CF: Ea = 46 ± 1 kcal/mol
→ C=C(NN)C(O)CC.N=CF: Ea = 62 ± 1 kcal/mol

* * *

From OC1=C[C@@H](O)C=C[C@H]1Cl
→ OC1=CC(O)(Cl)C=CC1: Ea = 55 ± 1 kcal/mol
→ O=C1C[C@@H](O)C=C[C@H]1Cl: Ea = 64 ± 1 kcal/mol  ([1,3] hydrogen shift)
→ OC1=C(Cl)C[C@@H]2[C@H](O)[C@H]12: Ea = 65 ± 1 kcal/mol
→ OC1=C[C@H]2O[C@H]2C[C@H]1Cl: Ea = 75 ± 1 kcal/mol
→ O[C@@H]1[C@H]2O[C@H]2C=C[C@H]1Cl: Ea = 80 ± 1 kcal/mol
→ O.OC1=C=CC=CC1Cl: Ea = 84 ± 1 kcal/mol  (loss of water)
→ O=C1[C@@H]2[C@@H](O)[C@@H]2C[C@H]1Cl: Ea = 90 ± 1 kcal/mol